Computed barriers for different R in [R]C(=C)C with phosphine (addition) (electronic energies, gas phase; relative to separate molecules; lowest routes found)

R = 2-thienyl: C=C(C)c1cccs1.P → CC(CP)c1cccs1

barrier, reaction energy (kcal/mol)
methylsulfonyl: 43.2 ± 0.6, -25.2 ± 0.6
cyclobutyl: 48.4 ± 0.6, -22.9 ± 0.6
ethyl: 49.0 ± 0.4, -21.9 ± 0.4
4-(trifluoromethyl)phenyl: 50.5 ± 1.0, -22.0 ± 1.0
acetyl: 41.7 ± 0.5, -20.9 ± 0.5
difluoromethyl: 49.1 ± 0.5, -24.4 ± 0.5
fluoro: 52.8 ± 2.0, -23.9 ± 0.4
cyanomethyl: 49.6 ± 0.5, -23.6 ± 0.5
methylthio: 50.3 ± 0.4, -20.8 ± 0.4
2-thienyl: 51.1 ± 0.6, -20.9 ± 0.6
H: 47.8 ± 0.3, -24.9 ± 0.3